Isomers, calculated energies in kcal/mol (electronic energies, gas phase; best shapes found; machine-learned potential, ±0.7 kcal/mol)

| isomer | energy |
|---|---|
| C=C(CN)CN(CC)CC | 0.0 |
| CCN(CC)CC1(C)CN1 | 8.1 |
| [CH2-]/[NH+]=C(\C)CN(CC)CC | 26.6 |

---

| isomer | energy |
|---|---|
| CC(=N)C(O)CC(C)=O | 0.0 |
| C[C@H]1NCC(=O)C[C@H]1O | 0.8 |
| C=C(O)CC(O)C(C)=N | 11.9 |